Computed reactant, transition state and product (gas phase, electronic energies; ±0.7 kcal/mol)

O=[N+]([O-])/C=C/C(F)(F)F.[Cl-] → FC(F)(F)/C=C/Cl.O=N[O-] (substitution at carbon)

Reactant (Å):
C 0.4 0.6 -0.2
C -0.6 -0.2 0.2
N -1.5 0.3 1.2
O -1.1 1.2 2.0
O -2.7 -0.1 1.1
C 1.4 0.2 -1.2
F 1.0 -1.0 -1.9
F 1.4 1.1 -2.2
F 2.6 -0.0 -0.8
H 0.7 1.5 0.4
H -0.9 -1.1 -0.2
Cl -0.1 -2.5 1.9

Transition state (Å), 21.0 kcal/mol above it:
C 1.0 -0.0 0.2
C -0.2 -0.7 0.5
N -1.7 0.2 0.9
O -1.6 1.3 1.5
O -2.7 -0.2 0.4
C 1.2 0.4 -1.1
F 0.7 -0.5 -2.1
F 0.7 1.6 -1.5
F 2.5 0.5 -1.4
H 1.5 0.5 1.0
H -0.7 -1.3 -0.2
Cl -0.2 -1.6 2.1

Product (Å), at +9.0 kcal/mol:
C 1.2 0.4 0.7
C 0.1 -0.1 1.1
N -2.1 -1.7 -0.7
O -2.5 -0.6 -0.2
O -3.0 -2.3 -1.3
C 1.3 1.1 -0.6
F 0.3 1.0 -1.4
F 1.6 2.4 -0.5
F 2.4 0.6 -1.3
H 2.1 0.5 1.3
H -0.8 -0.2 0.6
Cl 0.1 -0.9 2.7

Changing bonds at start, saddle and product (Å; atoms numbered as listed): C2–N3 1.46, 1.81, 3.26; C2–Cl12 2.85, 1.79, 1.73


C=C[C@@]1(O)C=NO[C@H]1C → C=CC(O)(C=N)C(C)=O

Reactant (Å):
C 1.2 -1.2 1.8
C 0.2 -1.0 0.9
C 0.4 -0.2 -0.4
O 1.7 0.2 -0.5
C -0.1 -1.1 -1.5
N -1.2 -0.8 -2.0
O -1.7 0.3 -1.3
C -0.6 0.9 -0.6
C -1.1 1.6 0.6
H 1.0 -1.7 2.7
H 2.2 -0.8 1.6
H -0.8 -1.3 1.1
H 1.9 0.6 -1.3
H 0.5 -2.0 -1.9
H -0.1 1.6 -1.3
H -1.8 2.4 0.3
H -1.7 0.9 1.3
H -0.3 2.1 1.2

Transition state (Å), 54.3 kcal/mol above it:
C 0.9 -1.4 1.7
C -0.0 -1.1 0.8
C 0.2 -0.2 -0.4
O 1.5 0.3 -0.3
C 0.2 -1.1 -1.7
N -0.2 -0.6 -2.8
O -2.1 0.3 -0.5
C -0.9 0.9 -0.5
C -0.7 1.9 0.6
H 0.7 -2.1 2.5
H 1.9 -1.0 1.7
H -1.0 -1.6 0.8
H 1.7 0.8 -1.1
H 0.6 -2.1 -1.6
H -0.8 1.4 -1.4
H -1.5 2.6 0.5
H -0.9 1.4 1.6
H 0.2 2.3 0.6

Product (Å), at -25.3 kcal/mol:
C 0.6 -2.0 1.5
C -0.2 -1.4 0.6
C 0.2 -0.2 -0.2
O 1.5 0.3 0.3
C 0.4 -0.6 -1.6
N -0.4 -0.5 -2.6
O -2.0 0.7 -0.4
C -0.9 0.9 -0.0
C -0.5 2.2 0.7
H 0.2 -2.8 2.0
H 1.5 -1.6 1.8
H -1.2 -1.7 0.4
H 1.9 0.9 -0.3
H 1.4 -1.0 -1.8
H -1.3 -0.1 -2.3
H -1.4 2.8 0.8
H -0.0 2.0 1.6
H 0.2 2.7 0.1

Bond lengths, start to saddle to product (Å; atoms in order): N6–O7 1.40, 3.15, 2.91; C8–H15 1.10, 1.11, 2.52; N6–H15 2.78, 2.48, 1.02


CC1CNC=C(N)O1 → C=CC.N=CC(N)=O (retro-[4+2] cycloaddition)

Reactant (Å):
C 1.3 1.5 0.2
C 1.2 -0.0 0.3
C 1.0 -0.7 -1.1
N -0.3 -0.2 -1.6
C -1.3 -0.3 -0.6
C -1.0 -0.5 0.7
N -2.0 -0.7 1.7
O 0.2 -0.5 1.2
H 1.4 1.9 1.2
H 0.3 1.9 -0.2
H 2.1 1.8 -0.4
H 2.2 -0.4 0.7
H 1.0 -1.8 -1.0
H 1.8 -0.4 -1.8
H -0.5 -0.7 -2.4
H -2.3 -0.2 -1.0
H -1.9 -0.0 2.5
H -2.9 -0.7 1.4

Transition state (Å), 45.5 kcal/mol above it:
C 2.1 1.3 0.2
C 1.4 -0.1 0.1
C 0.9 -0.5 -1.1
N -0.7 0.1 -1.4
C -1.6 -0.4 -0.6
C -1.4 -0.1 0.8
N -2.1 -0.7 1.8
O -0.4 0.6 1.1
H 2.2 1.6 1.2
H 1.5 2.0 -0.4
H 3.1 1.3 -0.3
H 1.5 -0.7 0.9
H 0.8 -1.6 -1.2
H 1.4 -0.1 -2.0
H -0.9 -0.3 -2.4
H -2.4 -1.1 -0.9
H -2.1 -0.2 2.7
H -3.1 -1.0 1.5

Product (Å), at +5.4 kcal/mol:
C 1.9 0.3 -0.1
C 1.4 -1.1 0.0
C 0.8 -1.8 -0.9
N -1.3 1.8 -1.4
C -1.6 0.9 -0.5
C -1.3 1.1 0.9
N -1.5 -0.0 1.7
O -1.0 2.2 1.4
H 1.5 1.0 0.6
H 1.7 0.7 -1.1
H 3.0 0.3 -0.0
H 1.6 -1.6 1.0
H 0.4 -2.8 -0.7
H 0.6 -1.4 -1.9
H -1.5 1.5 -2.3
H -1.9 -0.1 -0.8
H -1.2 0.0 2.7
H -1.4 -0.9 1.2

Changing bonds at start, saddle and product (Å; atoms numbered as listed): C2–O8 1.43, 2.21, 4.33; C3–N4 1.45, 1.75, 4.21